Calculated barriers (gas phase, no zero-point energy; relative to separate molecules; closed-shell steps only)

# C[C@H](O)OC(=O)[C@H](C)O
- CC(O)C(=O)O.CC=O: Ea = 21.9 ± 0.4 kcal/mol  (loss of acetaldehyde)
- C=CO.CC(O)C(=O)O: Ea = 48.6 ± 0.4 kcal/mol
- C=CC(=O)OC(C)O.O: Ea = 73.5 ± 0.4 kcal/mol  (loss of water)
- C/C(O)=C(\O)OC(C)O: Ea = 84.1 ± 0.4 kcal/mol  ([1,3] hydrogen shift)

* * *

# C#CNC(=C)O.OC1C=C(Br)C1
- C=C=NC(=C)O.OC1C=C(Br)C1: Ea = 29.9 ± 0.8 kcal/mol
- C=C(O)[NH+]1[C-]=CC2C(O)CC21Br: Ea = 32.2 ± 2.2 kcal/mol  ([3+2] cycloaddition)

* * *

# CC(C)CC(O)(O)C(C)NO
- CC(C)CC(=O)C(C)NO.O: Ea = 49.2 ± 0.8 kcal/mol  (loss of water)
- CC(C)C.CC(NO)C(=O)O: Ea = 83.1 ± 0.8 kcal/mol
- CC(C)CC(=O)O.CCNO: Ea = 90.1 ± 0.8 kcal/mol
- CC(C)C.CC(NO)=C(O)O: Ea = 111.9 ± 0.8 kcal/mol

* * *

# BOC1(C=C)CN=C=C1N=N
- BOC1(C=C)C=C=NC1.N#N: Ea = 68.2 ± 2.2 kcal/mol  (loss of nitrogen)

* * *

# C#CN(O)C=C.C/C=C/CS
- C=CN(O)C(=C)C(C)/C=C/S: Ea = 34.6 ± 0.8 kcal/mol  (addition)

* * *

# CO[C@]1(N)CC[C@H](Cl)C1
- COC1(N)C=CCC1.Cl: Ea = 56.8 ± 0.6 kcal/mol  (loss of hydrogen chloride)
- CO.N=C1CCC(Cl)C1: Ea = 57.8 ± 0.6 kcal/mol  (loss of methanol)
- COC1=CCC(Cl)C1.N: Ea = 74.7 ± 0.6 kcal/mol  (loss of ammonia)
- CN.O=C1CCC(Cl)C1: Ea = 75.2 ± 0.6 kcal/mol  (loss of methylamine)
- CCC(Cl)CC(=N)OC: Ea = 87.2 ± 0.6 kcal/mol
- CO[C@H]1CC[C@H](Cl)[C@H]1N: Ea = 115.5 ± 0.7 kcal/mol

* * *

# CC1(Br)NCCS1
- CC1=[NH+]CCS1.[Br-]: Ea = 7.5 ± 0.6 kcal/mol  (dissociation)
- C/C(Br)=N/CCS: Ea = 51.5 ± 0.5 kcal/mol

* * *

# C[C@]12CC[C@H]1COC2
- C=CCOCC(=C)C: Ea = 67.5 ± 2.0 kcal/mol
- C=C1CCCCOC1: Ea = 95.8 ± 0.3 kcal/mol